Computed activation energies (electronic energies, gas phase)

reactant: ClN1CC1C1CCC1
product: C=NC(Cl)C1CCC1
barrier: 42.6 ± 0.6 kcal/mol

reactant: ClN1CC1C1CCC1
product: Cl/N=C/CC1CCC1
barrier: 55.0 ± 2.1 kcal/mol

reactant: ClN1CC1C1CCC1
product: ClNCC=C1CCC1
barrier: 60.0 ± 0.6 kcal/mol

reactant: O=C1C=CC([O-])(O)C(C2CCC2)=C1
product: O=C1C=CC([O-])=CC1(O)C1CCC1
barrier: 16.9 ± 0.5 kcal/mol

reactant: O=C1C=CC([O-])(O)C(C2CCC2)=C1
product: O.O=C1C=CC([O-])=CC1=C1CCC1
barrier: 27.6 ± 0.6 kcal/mol

reactant: O=C1C=CC([O-])(O)C(C2CCC2)=C1
product: O=C1C=CC([O-])=C/C1=C\CCCO
barrier: 66.7 ± 0.6 kcal/mol

reactant: O=C1C=CC([O-])(O)C(C2CCC2)=C1
product: [CH2-]CC(CO)C1=CC(=O)C=CC1=O
barrier: 69.8 ± 2.1 kcal/mol

reactant: CCSC(F)([SiH3])C(=O)Cl
product: CCSC([SiH2]F)C(=O)Cl
barrier: 29.2 ± 0.6 kcal/mol

reactant: CCSC(F)([SiH3])C(=O)Cl
product: CCS/C(F)=C(/Cl)O[SiH3]
barrier: 32.4 ± 0.7 kcal/mol

reactant: CCSC(F)([SiH3])C(=O)Cl
product: CC=S.O/C(Cl)=C(/F)[SiH3]
barrier: 50.1 ± 0.6 kcal/mol

reactant: CCSC(F)([SiH3])C(=O)Cl
product: CCSC(=O)C(F)([SiH3])Cl
barrier: 69.2 ± 0.6 kcal/mol

reactant: CCSC(F)([SiH3])C(=O)Cl
product: C=C.O=C(Cl)C(F)([SiH3])S
barrier: 71.5 ± 0.6 kcal/mol

reactant: CCSC(F)([SiH3])C(=O)Cl
product: O[C@@]1(Cl)CCS[C@]1(F)[SiH3]
barrier: 82.2 ± 0.6 kcal/mol

reactant: O=[N+]([O-])[C@@H]1CN1[C@@H]1CO1
product: C=[N+](C=[N+]([O-])[O-])C1CO1
barrier: 43.2 ± 0.7 kcal/mol

reactant: O=[N+]([O-])[C@@H]1CN1[C@@H]1CO1
product: [O-]/[N+]1=C/C/N=C/OCO1
barrier: 54.2 ± 0.7 kcal/mol

reactant: O=[N+]([O-])[C@@H]1CN1[C@@H]1CO1
product: O=NOC/C=N/C1CO1
barrier: 55.1 ± 0.7 kcal/mol

reactant: O=[N+]([O-])[C@@H]1CN1[C@@H]1CO1
product: O=C1CO[NH+]([O-])C2CN12
barrier: 57.2 ± 0.7 kcal/mol

reactant: O=[N+]([O-])[C@@H]1CN1[C@@H]1CO1
product: O=NOC/C=N\C1CO1
barrier: 60.7 ± 0.7 kcal/mol

reactant: O=[N+]([O-])[C@@H]1CN1[C@@H]1CO1
product: C1O[C@H]2ON(O1)[C@@H]1CN21
barrier: 63.7 ± 0.7 kcal/mol

reactant: O=[N+]([O-])[C@@H]1CN1[C@@H]1CO1
product: O=[N+]1O[C@H](C[O-])N2C[C@H]21
barrier: 66.8 ± 2.1 kcal/mol

reactant: O=[N+]([O-])[C@@H]1CN1[C@@H]1CO1
product: [O-]/[N+](O)=C1/CN1C1CO1
barrier: 71.4 ± 0.6 kcal/mol

reactant: CC1(C)C[C@@H]2S[C@@]21C
product: CC1=C(S)CC1(C)C
barrier: 52.7 ± 2.1 kcal/mol

reactant: CC1(C)C[C@@H]2S[C@@]21C
product: C=C1C(S)CC1(C)C
barrier: 58.2 ± 0.6 kcal/mol

reactant: CC1(C)C[C@@H]2S[C@@]21C
product: CC1(C)CC1(C)C=S
barrier: 59.8 ± 2.1 kcal/mol

reactant: CC1(C)C[C@@H]2S[C@@]21C
product: CC1(C)C=CC1(C)S
barrier: 62.8 ± 0.6 kcal/mol

reactant: CC(=O)C(CN)CBr
product: C/C(O)=C\CBr.C=N
barrier: 45.2 ± 0.6 kcal/mol

reactant: CC(=O)C(CN)CBr
product: C=C(CBr)C(C)=O.N
barrier: 52.8 ± 0.6 kcal/mol

reactant: CC(=O)C(CN)CBr
product: C[C@@]1(O)NC[C@H]1CBr
barrier: 52.9 ± 0.6 kcal/mol

reactant: CC(=O)C(CN)CBr
product: Br.C=C(CN)C(C)=O
barrier: 56.2 ± 0.6 kcal/mol

reactant: CC(=O)C(CN)CBr
product: Br.C=CCNC(C)=O
barrier: 63.9 ± 0.6 kcal/mol

reactant: CC(=O)C(CN)CBr
product: CC=O.N/C=C/CBr
barrier: 65.9 ± 0.6 kcal/mol

reactant: CC(=O)C(CN)CBr
product: CC(=O)C(C)(Br)CN
barrier: 67.8 ± 0.6 kcal/mol

reactant: CC(=O)C(CN)CBr
product: C/C(O)=C(\CN)CBr
barrier: 68.6 ± 0.6 kcal/mol

reactant: CC(=O)C(CN)CBr
product: C=C(O)C(CN)CBr
barrier: 70.0 ± 0.6 kcal/mol

reactant: CC(=O)C(CN)CBr
product: C=N.CC(=O)CCBr
barrier: 103.8 ± 0.6 kcal/mol